Easiest reactions found, calculated (gas phase, electronic energies; closed-shell steps only)

{
 "reactant": "CS(=O)(=O)C#CCc1ccc(C#N)cc1",
 "reactions_kj_mol": [
  {
   "product": "C=S(=O)(O)C#CCc1ccc(C#N)cc1",
   "barrier": 268,
   "reaction_energy": 196,
   "error": 4,
   "type": "[1,3] hydrogen shift"
  },
  {
   "product": "N#Cc1ccc(C/C=C2/CS2(=O)=O)cc1",
   "barrier": 350,
   "reaction_energy": 36,
   "error": 9
  }
 ]
}

* * *

{
 "reactant": "C#CCc1ccc(F)cc1",
 "reactions_kj_mol": [
  {
   "product": "F[C@@]12C=C[C@]3(C=C1)CC3=C2",
   "barrier": 275,
   "reaction_energy": 222,
   "error": 3
  },
  {
   "product": "FC1=CC2C=CC=C2C=C1",
   "barrier": 285,
   "reaction_energy": -13,
   "error": 3
  },
  {
   "product": "C#C[C@H]1[C@@H]2C=C(F)C=C[C@H]12",
   "barrier": 321,
   "reaction_energy": 145,
   "error": 9
  },
  {
   "product": "C#CCC1=CCC(F)=C=C1",
   "barrier": 452,
   "reaction_energy": 311,
   "error": 3
  }
 ]
}